Calculated relative energies of isomers, kJ/mol (electronic energies, gas phase; best shapes found; from a machine-learned potential, ±3 kJ/mol)

| isomer | energy |
|---|---|
| C=CC(C#CC)(CO)NOC | 0 |
| C=CC1(CO)/C(=C\C)N1OC | 18 |
| C=C=C1[C@H](C)[C@@]1(CO)NOC | 55 |
| C=CC(C#C[CH2-])(CO)[NH2+]OC | 216 |

---

| isomer | energy |
|---|---|
| CCS/C(F)=N/C#N | 0 |
| CCN(C#N)C(F)=S | 2 |
| C[C@H]1S[C@]1(F)N=C=N | 48 |
| CC/C(=N/C#N)SF | 60 |

---

| isomer | energy |
|---|---|
| CC1=CC(C)(C)C(F)(C=O)O1 | 0 |
| CC(=O)CC/C(C)=C(/F)C=O | 10 |
| C=C(C)OC(F)(C=O)C(=C)C | 105 |
| C=C(C)/C(F)=C\OCC(C)=O | 106 |

---

| isomer | energy |
|---|---|
| CN1C[C@H](N)[C@](N)(F)C1=N | 0 |
| CNC1=NC[C@H](N)[C@]1(N)F | 8 |
| C=C(N)C(N)(F)C(=N)NC | 38 |
| CN1C(=N)[C@](N)(F)[C@]1(C)N | 60 |
| [CH-]=C([NH3+])C(N)(F)C(=N)NC | 314 |

---

| isomer | energy |
|---|---|
| N=C(CO)N1CC1 | 0 |
| ONC1=NCCC1 | 6 |
| C=C1NCCON1 | 87 |
| C/C(=N/O)N1CC1 | 113 |
| C=C(NO)N1CC1 | 182 |
| C=C([N-]O)[NH+]1CC1 | 328 |

---

| isomer | energy |
|---|---|
| NC1COPC1 | 0 |
| CC(=N)COP | 57 |
| C=C(N)COP | 71 |

---

| isomer | energy |
|---|---|
| CCC1CCC(=O)P1C | 0 |
| CC[C@H]1[C@@H](C)C(=O)P1C | 57 |
| CC/C=C\CC(=O)PC | 92 |
| CC/C=C\C/C(O)=P/C | 123 |
| CC[C@H]1[C@H]2C[C@@]2(O)P1C | 152 |
| CC[C@H](PC)[C@H]1CC1=O | 189 |

---

| isomer | energy |
|---|---|
| CC1=C[SiH2]CCCC1C | 0 |
| CC1=C[C@H]([SiH3])CC[C@H]1C | 18 |
| C[C@H]1[C@@H]2[SiH2][C@@H]2CC[C@H]1C | 84 |
| C=C[C@@H](C)[C@@H](C)/C=C/[SiH3] | 113 |

---

| isomer | energy |
|---|---|
| CN(S)C1=C(Cl)C(Br)C1=O | 0 |
| CN(S)C(=C=O)/C(Cl)=C/Br | 51 |
| CN1[S+]2C3(Cl)C(Br)[C-](O)C123 | 173 |
| CN(S)C1=C(Cl)C(Br)=C1O | 207 |

---

| isomer | energy |
|---|---|
| C=C[C+](c1ccccc1)C(C)(C)C | 0 |
| C=C([CH+]C(C)(C)C)c1ccccc1 | 44 |
| CC(C)(C)C1C[C+]1c1ccccc1 | 60 |